Isomers by computed energy, eV (gas phase, no zero-point energy; best shapes found; from a machine-learned potential, ±0.02 eV)

C/C=C/C=N/C(C)C  0.00
C=C/C=C\NC(C)C  0.26
CC(C)N1C=CC1C  0.92

---

C#C/C=C/C=N  0.00
C=C=CC=C=N  0.33
C#CC=C=CN  0.86
C=C1C=C1C=N  1.07
C=C=CC1C=N1  1.15

---

C/C(N)=C\C(=O)OCCO  0.00
CC(=N)CC(=O)OCCO  0.13
CC(=N)CC1(O)OCCO1  0.40

---

C[Si]1(C)CCC=CN1  0.00
C[Si]1(C)CCCC=N1  0.14
C=C/C=N\[Si](C)(C)C  0.84
C[Si](C)(C)N1C=CC1  1.50
C[Si](C)(C)CC1C=N1  2.32

---

FCc1ccoc1Cl  0.00
C=C=C(CF)C(=O)Cl  0.68
C=C1OC(Cl)=C1CF  1.63

---

C=C/C=N/SC  0.00
C=C=CNSC  1.01
CSN1C=CC1  1.04

---

C[C@H]1CC(S)(S)O[C@@H]1N  0.00
C[C@@H](CC(=S)S)[C@@H](N)O  0.13
C[C@@H](C=C(S)S)[C@@H](N)O  0.52

---

C=C/C=N\S(C)(=O)=O  0.00
CS1(=O)=NC=CCO1  0.76
C=S1(=O)N=CC(C)O1  1.50
C=C=CN=S(C)(=O)O  1.83

---

CC/C=C/C=N/S(C)=O  0.00
[CH2-][S+](O)/N=C/C=C/CC  1.67
CCC1=CC1/N=S(/C)O  2.55

---

CC#C/N=C\C=C\CCl  0.00
CC1=C=NC=CC1CCl  0.25
CC#CN[C]/C=C/CCl  1.75